Isomers by computed energy, kcal/mol (electronic energies, gas phase; best shapes found; ±0.4 kcal/mol)

| isomer | energy |
|---|---|
| CCC1CC=C(O)C1=O | 0.0 |
| C/C=C1\CCC(=O)C1O | 11.2 |
| C/C=C1\CC=C(O)C1O | 19.7 |
| C/C=C1\CC[C@]2(O)O[C@H]12 | 27.8 |
| CC[C@]12C[C@H]1C(=O)[C@@H]2O | 36.5 |
| C=C[C@]12CC[C@@]1(O)[C@@H]2O | 54.2 |

| isomer | energy |
|---|---|
| C=C/C(N)=C(/Cl)C(C)=O | 0.0 |
| C=C=C(N)/C(Cl)=C(/C)O | 29.6 |
| C=C(O)C1(Cl)C(C)=C1N | 37.8 |